Calculated reactions, lowest barriers found (electronic energies, gas phase)

# CC#C/C(=C/CC)PN

| product | barrier (kcal/mol) | reaction energy (kcal/mol) |
|---|---|---|
| C/C=C1\C(=C\CC)P1N | 51.7 ± 2.1 | 1.7 ± 0.7 |
| CC#CC(CCC)=[PH]=N | 74.6 ± 0.6 | 22.9 ± 0.6 |
| C=CC1=C(PN)C1CC | 86.9 ± 0.6 | 16.5 ± 0.6 |
| CCCC1=C=C(C)NP1 | 89.5 ± 0.7 | 16.3 ± 0.6 |